CP(C)C1=CC(=O)OC1=O with 7 partners: lowest calculated barriers found (gas phase, electronic energies; relative to separate molecules; from a machine-learned potential, ±4 kJ/mol)

| partner | products | barrier (kJ/mol) | reaction energy (kJ/mol) |
|---|---|---|---|
| formic acid | CP(C)C1=CC(=O)OC1(O)OC=O | 70 | 2 |
| isoprene | C=CC(=C)CC1(O)OC(=O)C=C1P(C)C | 145 | -28 |
| cyclopentadiene | CP(C)[C@]12C(=O)OC(=O)[C@H]1[C@@H]1C=C[C@H]2C1 | 45 | -120 |
| aniline | CP(C)[C@]12C(=O)OC(=O)[C@H]1[C@@H]1C=C[C@H]2C(N)=C1 | 107 | -10 |
| hydrogen fluoride | CP(C)C1=CC(O)(F)OC1=O | 161 | -5 |
| hydrogen bromide | CP(C)C1=CC(O)(Br)OC1=O | 81 | 12 |
| ethanol | CCOC(=O)/C=C(\C(=O)O)P(C)C | 138 | -53 |